Computed reactions and their energies (electronic energies, gas phase; products apart; closed-shell steps only; machine-learned potential, ±2 kJ/mol)

reaction, reaction energy (kJ/mol)
CCC[C@H](N)[C@H](C)N>>CCCC([NH3+])[C-](C)N  287
CCC[C@H](N)[C@H](C)N>>C.CCCC(N)C=N  67
CCC[C@H](N)[C@H](C)N>>C.C[C@@H]1C[C@H](N)[C@H]1N  89
CCC[C@H](N)[C@H](C)N>>CC(N)C=N.CCC  76